Lowest calculated barriers found (gas phase, electronic energies; relative to separate molecules; products apart, ions in contact; from a machine-learned potential)

reaction, barrier, reaction energy (kJ/mol)
C/[O+]=C(/O)CB(O)O -> CO.[O+]#CCB(O)O | 202 ± 2 | +78 ± 2
CN(O)P(CO)C(O)CN -> C/N=P/C(O)CN.C=O.O | 140 ± 3 | -17 ± 3
CN(O)P(CO)C(O)CN -> CN=P(O)(CO)C(O)CN | 209 ± 9 | -219 ± 3
CN(O)P(CO)C(O)CN -> C=NP(CO)C(O)CN.O | 241 ± 3 | -105 ± 3
CN(O)P(CO)C(O)CN -> C=P(O)(C(O)CN)N(C)O | 289 ± 3 | -29 ± 3
CC#C/C(=N\O)OC -> CC=C=C(N=O)OC | 165 ± 3 | +86 ± 2
CC#C/C(=N\O)OC -> CC#C/C(=[NH+]\[O-])OC | 246 ± 2 | +78 ± 2
CC#C/C(=N\O)OC -> C=O.CC=C=C=NO | 272 ± 2 | +129 ± 2
C/N=C(\C=S)C(S)Br -> Br.CN=C(C=S)C=S | 175 ± 2 | +72 ± 2
C/N=C(\C=S)C(S)Br -> C/N=C1/CS1.S=CBr | 241 ± 9 | +97 ± 2
CN[C@@H](O)C[C@@H](C)CF -> CC(CF)CC=O.CN | 159 ± 3 | +56 ± 3
CN[C@@H](O)C[C@@H](C)CF -> C/N=C/CC(C)CF.O | 212 ± 3 | +42 ± 3
CN[C@@H](O)C[C@@H](C)CF -> C=C(C)CC(O)NC.F | 269 ± 3 | +47 ± 3
CN[C@@H](O)C[C@@H](C)CF -> C/C=C/C(O)NC.CF | 391 ± 3 | +111 ± 3
CN[C@@H](O)C[C@@H](C)CF -> C/N=C/O.CC(C)CF | 416 ± 3 | +38 ± 3
C[C@@H](S)[C@H]1CS1.NNCCOF -> CC(S)C1[CH-][S+]1OCCNN.F | 24 ± 4 | -104 ± 4
C[C@@H](S)[C@H]1CS1.NNCCOF -> C[C@@H](S)[C@H]1C=[S+]1.F.NNCC[O-] | 181 ± 9 | +3 ± 9
ON1CO[C@@H](Cl)S[C@H]1S -> O[NH+]1COC(Cl)SC1[S-] | 133 ± 3 | +64 ± 3
ON1CO[C@@H](Cl)S[C@H]1S -> C=[N+](O)C([S-])S.O=CCl | 152 ± 3 | +120 ± 3
ON1CO[C@@H](Cl)S[C@H]1S -> ON(C=S)COC(S)Cl | 169 ± 3 | +7 ± 3
ON1CO[C@@H](Cl)S[C@H]1S -> O.S=CN1COC(Cl)S1 | 207 ± 3 | -86 ± 3
ON1CO[C@@H](Cl)S[C@H]1S -> O[C@H](S)N1CO[C@@H](Cl)S1 | 238 ± 3 | -108 ± 3
ON1CO[C@@H](Cl)S[C@H]1S -> O.SC1=NCOC(Cl)S1 | 267 ± 3 | -132 ± 3
ON1CO[C@@H](Cl)S[C@H]1S -> [H][H].[O-][N+]1=CO[C@@H](Cl)S[C@H]1S | 275 ± 3 | +176 ± 3
ON1CO[C@@H](Cl)S[C@H]1S -> O=NCOC(Cl)SCS | 428 ± 3 | +97 ± 3
CC(=O)/C=C(\O)Cl -> C/C(O)=C/C(=O)Cl | 3 ± 2 | -33 ± 2
CC(=O)/C=C(\O)Cl -> CC(=O)C=C=O.Cl | 250 ± 2 | +69 ± 2
CC(=O)/C=C(\O)Cl -> CC(O)=C=C(O)Cl | 318 ± 2 | +161 ± 2